Calculated barriers (gas phase, electronic energies; closed-shell steps only; from a machine-learned potential, ±3 kJ/mol)

CC(N)C(C)(C)N(C)C
* C=C(C)C(C)N.CNC, Ea = 269 kJ/mol  (loss of dimethylamine)
* C=CC(C)(C)N(C)C.N, Ea = 314 kJ/mol  (loss of ammonia)
* CC(C)N(C)C.CC=N, Ea = 423 kJ/mol